CSC=C=O with 14 partners: lowest computed barriers found (electronic energies, gas phase; reactants and products apart; closed-shell steps only)

| partner | products | barrier (kJ/mol) | reaction energy (kJ/mol) |
|---|---|---|---|
| N,N-dimethylvinylamine | CS/C=C(\[O-])CC=[N+](C)C | 25 ± 3 | 6 ± 3 |
| vinyl alcohol | CS/C=C(\O)CC=O | 47 ± 2 | -124 ± 2 |
| hydrogen bromide | CSCC(=O)Br | 55 ± 2 | -117 ± 2 |
| hydrogen chloride | CSCC(=O)Cl | 76 ± 2 | -111 ± 2 |
| isoprene | C=C[C@]1(C)CC(=O)[C@H]1SC | 78 ± 3 | -93 ± 3 |
| hydroxylamine | CS/C=C(\O)NO | 102 ± 2 | -87 ± 2 |
| phosphaethene | C=PC(C=O)SC | 109 ± 2 | -111 ± 2 |
| dimethylamine | CNC.CSC#CO | 114 ± 2 | 139 ± 2 |
| aniline | CSCC(=O)C1C=CC=CC1=N | 122 ± 4 | -2 ± 4 |
| ethanol | CCO/C(O)=C/SC | 123 ± 2 | -66 ± 2 |
| hydrogen sulfide | CSCC(=O)S | 143 ± 2 | -126 ± 2 |
| phosphine | CSC(P)C=O | 144 ± 2 | -102 ± 2 |
| hydrogen cyanide | CSC#COC=N | 185 ± 2 | 95 ± 2 |
| trimethylamine | CSC(C)C(=O)N(C)C | 239 ± 9 | -197 ± 3 |